Isomers, calculated energies in kcal/mol (gas phase, no zero-point energy; best shapes found; machine-learned potential)

| isomer | energy |
|---|---|
| CC(C)C1=[O+][BH2-]1 | 0 |
| B/C(=C/C)OC | 13 ± 1 |
| [BH2-]=C(CC)[O+]=C | 46 ± 1 |
| [BH3-]/C(=C/C)[O+]=C | 62 ± 1 |

| isomer | energy |
|---|---|
| NC1(F)CNC(=O)C1 | 0 |
| NCC1(F)CC(=O)N1 | 20 ± 1 |
| NCC(N)(F)C=C=O | 33 ± 1 |
| NC1(F)C=C([O-])C[NH2+]1 | 47 ± 1 |

| isomer | energy |
|---|---|
| C=C/C(O)=C\C=O | 0 |
| C=C(O)/C=C\C=O | 0 |
| C=C1OC=CC1O | 6 ± 1 |
| C[C@]12OC=C[C@H]1O2 | 11 ± 1 |
| C=CO/C=C\C=O | 15 ± 1 |
| C=C1OC[C@H]2O[C@@H]12 | 19 ± 1 |
| C=C=C(O)CC=O | 22 ± 1 |
| C=C1[C@H](C=O)[C@@H]1O | 28 ± 1 |

| isomer | energy |
|---|---|
| [C-]#[N+][C@@H]1[C@@H](C)[C@H]1C | 0 |
| C=CC(C)C1=NC1 | 13 ± 1 |
| C[C@H]1[C@@H](C)[C@@]12C=N2 | 31 ± 1 |
| C=CC(C)C1=CN1 | 47 ± 1 |

| isomer | energy |
|---|---|
| C=C(C)N=C=CCl | 0 |
| C=CCN=C=CCl | 5 ± 1 |
| CC1CN1C#CCl | 30 ± 1 |

| isomer | energy |
|---|---|
| C=c1[pH]/c(=C/C=O)c(=S)s1 | 0 |
| C=C1PC2=C(SOC=C2)S1 | 13 ± 1 |
| C=C1[P-]C2C=CO[S+]=C2S1 | 47 ± 2 |
| C=C1[P-]C2=C(SOC=C2)[SH+]1 | 54 ± 1 |